Calculated reactions, lowest barriers found (electronic energies, gas phase; reactants and products apart; closed-shell steps only)

product, barrier, reaction energy (kcal/mol)

From C=COCCC#CC(C)=O
C=CC#CC(C)=O.CC=O	48.9 ± 0.4	5.7 ± 0.4  (loss of acetaldehyde)
C=COCC=C=C=C(C)O	61.5 ± 0.4	17.0 ± 0.4  ([1,5] hydrogen shift)
C=COC1CC1=C=C(C)O	80.4 ± 0.4	29.1 ± 0.4
C#C.CC(=O)C#CCCO	83.3 ± 0.4	33.4 ± 0.4  (loss of acetylene)
C.C=COCC=C=C=C=O	93.3 ± 0.4	31.4 ± 0.4  (loss of methane)

---

From C#C/C(=N\C)N(C)OC(=S)Cl
C#C/C(=N/C)N(C)SC(=O)Cl	24.2 ± 0.8	-39.2 ± 0.8  ([3,3] sigmatropic shift)
C#C/C(N=C)=N\C.O=C(S)Cl	29.9 ± 0.8	-25.4 ± 0.8

---

From CO/C=C(/O)CC(C)(C)F
COCC(=O)CC(C)(C)F	60.3 ± 0.7	-8.0 ± 0.7  ([1,3] hydrogen shift)

---

From C=NC(C)=C=C=S
CC1=NCSC#C1	23.2 ± 0.5	16.6 ± 0.5  (ring closure (ring of 6))
CC1=NCC1=C=S	27.1 ± 0.5	-4.8 ± 0.5  (ring closure (ring of 4))
C#N.CC#CC=S	48.7 ± 0.5	8.6 ± 0.5  (loss of hydrogen cyanide)
C=NC(=C)C#CS	55.8 ± 0.5	7.4 ± 0.5  ([1,5] hydrogen shift)
C/N=C1\CC1=C=S	63.9 ± 2.1	19.1 ± 0.5

---

From Fc1nccn1Br
FC1(Br)N=CC=N1	26.8 ± 0.5	-7.0 ± 0.5  ([1,5] shift of a group)
FC1=NC(Br)C=N1	36.4 ± 2.1	-13.9 ± 0.5  ([1,5] shift of a group)

---

From C=NC(O)OC#CS
O=C=C(S)C/N=C/O	9.6 ± 0.6	-44.8 ± 0.6  ([3,3] sigmatropic shift)
C=NC=O.O=C=CS	17.3 ± 0.6	-20.6 ± 0.6
C=NC=O.OC#CS	36.7 ± 0.6	10.6 ± 0.6
C=NC(O)[O+]=C=C[S-]	44.2 ± 0.6	20.0 ± 0.6  ([1,2] hydrogen shift)

---

From C=C[C@H](N)[C@](C)(O)OC
C=CC(N)C(C)=O.CO	48.1 ± 0.6	15.2 ± 0.6  (loss of methanol)
C.C=CC(N)C(=O)OC	82.7 ± 0.7	0.4 ± 0.6  (loss of methane)

---

From C/C(=C\S)ON.C=C1C(=O)C1P
C[C@@](C=S)(ON)[C@@]1(C)C(=O)[C@@H]1P	13.5 ± 0.9	-31.8 ± 0.8  (addition)
C[C@](C=S)(C[C@@H]1C(=O)[C@@H]1P)ON	16.4 ± 0.8	-31.7 ± 0.8  (addition)